Isomers, calculated energies in kJ/mol (gas phase, electronic energies; best shapes found; machine-learned potential, ±2 kJ/mol)

CC1(C)N[C@@H](F)[C@@H]1Cl < CC(C)(Cl)[C@@H]1N[C@H]1F ≈ CC1(C)N[C@@H]1[C@@H](F)Cl < CC(C)=[NH+][CH-]C(F)Cl < CC1(C)[NH2+][C-]1C(F)Cl
0, 34, 34, 110, 223

---

CCC(=O)/C(=N\O)C(S)CC < C/C=C(O)/C(=N\O)C(S)CC < C/C=C(\O)[C@@]1(NO)S[C@@H]1CC
0, 28, 65